Easiest calculated reactions found for O=C(Cl)CC1CCC1, by partner (gas phase, electronic energies; reactants and products apart)

| partner | products | barrier (kcal/mol) | reaction energy (kcal/mol) |
|---|---|---|---|
| dimethylamine | CN(C)C(=O)CC1CCC1.Cl | 2.8 ± 0.8 | -13.2 ± 0.8 |
| hydrazine | Cl.NNC(=O)CC1CCC1 | 4.7 ± 0.7 | -14.4 ± 0.7 |
| hydroxylamine | Cl.O=C(CC1CCC1)NO | 6.5 ± 0.7 | -10.1 ± 0.7 |
| ammonia | Cl.NC(=O)CC1CCC1 | 13.8 ± 0.6 | -8.3 ± 0.6 |
| formic acid | O=COC(O)(Cl)CC1CCC1 | 18.1 ± 0.8 | -0.3 ± 0.8 |
| hydroxyborane | OBOC(Cl)CC1CCC1 | 18.9 ± 0.7 | -44.2 ± 0.7 |
| hydrogen bromide | Cl.O=C(Br)CC1CCC1 | 20.4 ± 0.6 | -1.4 ± 0.6 |
| methanethiol | CSC(=O)CC1CCC1.Cl | 21.1 ± 0.7 | -7.0 ± 0.7 |
| ozone | O=C(Cl)CC1(OOO)CCC1 | 22.6 ± 2.1 | -46.9 ± 0.8 |
| formonitrile oxide | O=C(CC1CCC1)O/N=C\Cl | 24.4 ± 0.8 | -29.9 ± 0.8 |
| isoprene | CC1=CCC(Cl)(CC2CCC2)OC1 | 33.2 ± 0.9 | -18.1 ± 0.9 |
| silane | O=CCC1CCC1.[SiH3]Cl | 35.4 ± 0.6 | -23.6 ± 0.6 |
| ethanol | CCOC(O)(Cl)CC1CCC1 | 36.9 ± 0.8 | -7.0 ± 0.8 |
| 2-methoxybutadiene | C=C(OC)C(C)O/C(Cl)=C\C1CCC1 | 38.0 ± 1.0 | 3.3 ± 1.0 |
| pyridine | Cl[C@@]1(CC2CCC2)O[C@H]2C=C[C@@H]1C=N2 | 44.0 ± 1.0 | 22.8 ± 1.0 |
| hydrogen cyanide | N=CO/C(Cl)=C\C1CCC1 | 46.7 ± 0.7 | 12.3 ± 0.7 |